Isomers, calculated energies in kcal/mol (gas phase, electronic energies; best shapes found; ±0.6 kcal/mol)

S=CCC/C=C/CCl  0
C=CSC(C=C)CCl  4
C=C[C-](CCl)/[S+]=C\C  28

C=C1CC(=O)N(C)C1  0
C=C1C/C(=N/C)CO1  29
C=NC1(C)CC(=O)C1  30
C=NCC1CC(=O)C1  33
CNCC1=CC(=O)C1  37
CN1CC12CC(=O)C2  48
CN1C[C@]12C[C@H]2C=O  61
CN1C[C@]12C[C@@H]2C=O  61
CN1CC12C=C(O)C2  61